Calculated reactions, lowest barriers found (gas phase, no zero-point energy; reactants and products apart; closed-shell steps only)

Start: C[C@]12CN(CO1)[C@@H]2N

| product | barrier (eV) | reaction energy (eV) | kind |
|---|---|---|---|
| C=NCO/C(C)=C/N | 1.88 ± 0.09 | 0.14 ± 0.02 |  |
| C=C(C)OC/N=C\N | 2.77 ± 0.02 | -0.63 ± 0.02 |  |
| CC1(C=N)CNCO1 | 3.21 ± 0.03 | -0.80 ± 0.02 |  |
| C=C1CN(CO)C1N | 3.25 ± 0.03 | 0.14 ± 0.03 |  |
| CC1=CN(CO)C1N | 3.28 ± 0.02 | 0.25 ± 0.02 |  |

* * *

Start: CSC(C)(F)C1(C)CC1

| product | barrier (eV) | reaction energy (eV) | kind |
|---|---|---|---|
| C=C(SC)C1(C)CC1.F | 2.17 ± 0.03 | 0.65 ± 0.03 | loss of hydrogen fluoride |
| C=C[C@H](C)[C@@](C)(F)SC | 3.22 ± 0.09 | -0.13 ± 0.03 |  |
| C=C(CC)C(C)(F)SC | 3.46 ± 0.09 | -0.19 ± 0.03 |  |
| CSCC(F)C1(C)CC1 | 4.26 ± 0.03 | 0.16 ± 0.03 |  |

* * *

Start: COCCC(C)(C)C=S

| product | barrier (eV) | reaction energy (eV) | kind |
|---|---|---|---|
| C=CC(C)(C)C=S.CO | 3.05 ± 0.03 | 0.72 ± 0.03 | loss of methanol |
| C=O.CCC(C)(C)C=S | 3.81 ± 0.09 | 0.36 ± 0.03 | loss of formaldehyde |

* * *

Start: CC/N=C1/CCCC(O)C1=O

| product | barrier (eV) | reaction energy (eV) | kind |
|---|---|---|---|
| C/C=N\C1=C(O)C(O)CCC1 | 1.82 ± 0.03 | 0.20 ± 0.03 | [1,5] hydrogen shift |
| CC/N=C1/CCC[C@H]2O[C@@]12O | 2.63 ± 0.03 | 0.84 ± 0.03 |  |
| C/C=[NH+]/C1=C([O-])C(O)CCC1 | 2.76 ± 0.03 | 0.33 ± 0.03 | [1,2] hydrogen shift |
| CC/N=C1/CCCC(O)=C1O | 3.62 ± 0.03 | 0.22 ± 0.03 | [1,3] hydrogen shift |
| C/C=N\C(=C=O)CCCCO | 3.96 ± 0.03 | 1.34 ± 0.03 |  |

* * *

Start: C[C@H]1C=C([C@@H](C)C=S)NCC1

| product | barrier (eV) | reaction energy (eV) | kind |
|---|---|---|---|
| C[C@H]1CS[C@H]2C1=NCC[C@H]2C | 2.24 ± 0.09 | -0.83 ± 0.03 |  |

* * *

Start: BCCC(C)S

| product | barrier (eV) | reaction energy (eV) | kind |
|---|---|---|---|
| BCCC=C.S | 2.91 ± 0.02 | 0.95 ± 0.02 | loss of hydrogen sulfide |
| C/C=C\C[BH2-][SH2+] | 2.91 ± 0.02 | 0.34 ± 0.02 |  |
| BCC.CC=S | 3.83 ± 0.09 | 0.98 ± 0.02 |  |
| BCCC=S.C | 3.85 ± 0.09 | 0.88 ± 0.02 | loss of methane |

* * *

Start: NC(=C=O)C1CC1

| product | barrier (eV) | reaction energy (eV) | kind |
|---|---|---|---|
| NC1=CCCC1=O | 1.82 ± 0.02 | -2.00 ± 0.02 | [1,3] shift of a group |
| NC(C=O)=C1CC1 | 2.70 ± 0.02 | -0.21 ± 0.02 | [1,3] hydrogen shift |
| N=CC1CC1.[C-]#[O+] | 3.15 ± 0.02 | -0.46 ± 0.02 | loss of carbon monoxide |
| CCC=C=N.[C-]#[O+] | 3.23 ± 0.02 | -0.44 ± 0.02 | loss of carbon monoxide |
| N=C(C=O)C1CC1 | 3.32 ± 0.03 | -0.56 ± 0.02 | [1,3] hydrogen shift |

* * *

Start: CC(C)C(=O)C1CO1

| product | barrier (eV) | reaction energy (eV) | kind |
|---|---|---|---|
| CC(C)C(=O)CC=O | 2.41 ± 0.09 | -1.03 ± 0.01 |  |
| C=COC(=O)C(C)C | 2.84 ± 0.09 | -1.08 ± 0.01 |  |
| CC(C)/C(O)=C1/CO1 | 3.04 ± 0.01 | 0.94 ± 0.01 | [1,3] hydrogen shift |
| CC(C)=C(O)C1CO1 | 3.13 ± 0.01 | 0.25 ± 0.01 | [1,3] hydrogen shift |

* * *

Start: CS/C=C1/CO1.O=NC(=S)SS

| product | barrier (eV) | reaction energy (eV) | kind |
|---|---|---|---|
| C/[S+]=C\C1(O/N=C(/[S-])SS)CO1 | 0.64 ± 0.09 | -0.14 ± 0.10 | addition |
| CSCC1(SSC(=S)N=O)CO1 | 1.18 ± 0.04 | -1.54 ± 0.04 | addition |

* * *

Start: C/N=C1/OCC(=O)O1

| product | barrier (eV) | reaction energy (eV) | kind |
|---|---|---|---|
| CN=C=O.O=C1CO1 | 2.08 ± 0.02 | 1.41 ± 0.02 |  |
| C/N=c1/occ(O)o1 | 3.75 ± 0.02 | 1.12 ± 0.03 | [1,3] hydrogen shift |
| C=N[C@]12OC[C@@]1(O)O2 | 4.09 ± 0.03 | 2.70 ± 0.02 |  |

* * *

Start: CC(C)(O)[C@]1(P)C[C@H]1N

| product | barrier (eV) | reaction energy (eV) | kind |
|---|---|---|---|
| CC(N)C(=P)C(C)(C)O | 2.81 ± 0.03 | -0.44 ± 0.03 |  |
| CC(C)(O)C(C)(P)C=N | 3.83 ± 0.03 | -0.61 ± 0.03 |  |

* * *

Start: CC(=S)C#C/C=C(/N)CN

| product | barrier (eV) | reaction energy (eV) | kind |
|---|---|---|---|
| CC(=S)C=C=C/C(N)=C/N | 1.87 ± 0.03 | -0.03 ± 0.03 | [1,5] hydrogen shift |
| CC(=S)C#CCC1(N)CN1 | 3.24 ± 0.03 | 0.92 ± 0.03 |  |